Computed reactions, easiest found (gas phase, no zero-point energy; reactants and products apart; closed-shell steps only)

**CCOC(S)(Cl)Br**

| product | barrier (kJ/mol) | reaction energy (kJ/mol) |
|---|---|---|
| Br.CCOC(=S)Cl | 117 ± 2 | 0 ± 2 |
| CCOC(=S)Br.Cl | 129 ± 2 | -4 ± 2 |
| CCO.S=C(Cl)Br | 177 ± 2 | 59 ± 2 |
| CCBr.O=C(S)Cl | 214 ± 3 | -49 ± 2 |
| C=C.OC(S)(Cl)Br | 259 ± 2 | 85 ± 2 |

**BrC1N=NCN1**

| product | barrier (kJ/mol) | reaction energy (kJ/mol) |
|---|---|---|
| N#N.[CH2-]/[NH+]=C/Br | 72 ± 2 | 2 ± 2 |
| Br.c1nnc[nH]1 | 86 ± 2 | -62 ± 2 |
| Br.C1=NCN=N1 | 97 ± 2 | 31 ± 2 |
| Br.c1nc[nH]n1 | 217 ± 2 | -88 ± 2 |
| Brc1nnc[nH]1.[H][H] | 267 ± 2 | 24 ± 2 |

**COC(F)(CN)CON**

| product | barrier (kJ/mol) | reaction energy (kJ/mol) |
|---|---|---|
| CO/C(=C/ON)CN.F | 222 ± 3 | 95 ± 3 |
| CO/C(=C/N)CON.F | 231 ± 3 | 75 ± 3 |
| COC(F)(C=O)CN.N | 267 ± 3 | -125 ± 3 |
| CO.NC/C(F)=C\ON | 330 ± 3 | 112 ± 3 |

**CC(C=N)NN.OP1CNC1**

| product | barrier (kJ/mol) | reaction energy (kJ/mol) |
|---|---|---|
| C[C@@H](NN)[C@@H](N)N1CP(O)C1 | 216 ± 3 | -75 ± 3 |

**C=C[Si](C)(CCCC)CNC**

| product | barrier (kJ/mol) | reaction energy (kJ/mol) |
|---|---|---|
| C=C.CCCC/[Si](C)=C/NC | 396 ± 3 | 209 ± 3 |

**C=C/N=C/C(=C)CCN**

| product | barrier (kJ/mol) | reaction energy (kJ/mol) |
|---|---|---|
| NCCC1=CN=CCC1 | 232 ± 9 | -63 ± 3 |
| C=C/N=C/C1CCNC1 | 241 ± 3 | -20 ± 3 |
| C=C/N=C/C(=C)C=C.N | 244 ± 3 | 61 ± 3 |
| C=C/N=C/[C@@]1(C)C[C@H]1N | 257 ± 9 | 25 ± 3 |